Easiest reactions found, calculated (gas phase, no zero-point energy; relative to separate molecules; products apart, ions in contact; closed-shell steps only; from a machine-learned potential)

reaction, barrier, reaction energy (kcal/mol)
CCC1(OC(C)(C)F)CC1>>C/C=C(\CC)OC(C)(C)F  70.5 ± 0.7  -10.0 ± 0.7
CCC1(OC(C)(C)F)CC1>>C=C(C)F.CCC1(O)CC1  71.4 ± 0.7  23.3 ± 0.7
CCC1(OC(C)(C)F)CC1>>CC(C)(O)F.CCC1=CC1  78.9 ± 0.7  36.4 ± 0.7
CCC1(OC(C)(C)F)CC1>>CC(C)=O.CCC1(F)CC1  79.5 ± 0.7  9.3 ± 0.7
CCC(C)(S)B(C)CO>>CB(CO)C(C)=S.CC  78.6 ± 0.6  14.4 ± 0.6
CC1=C=C(C)SC(C)P1>>CC#CC(C)=P.CC=S  36.6 ± 0.6  29.6 ± 0.6
CC1=C=C(C)SC(C)P1>>CC#CC(C)=S.CC=P  38.3 ± 0.6  30.1 ± 0.6
CC1=C=C(C)SC(C)P1>>CC=C=C(C)SC(C)=P  49.6 ± 0.6  7.7 ± 0.6
CC1=C=C(C)SC(C)P1>>CC#CC(C)PC(C)=S  50.4 ± 0.6  4.5 ± 0.6
CC1=C=C(C)SC(C)P1>>CC1=C2[C@H](C)P2[C@@H](C)S1  50.8 ± 0.7  -0.7 ± 0.6
CC1=C=C(C)SC(C)P1>>C/C=P\C(C)=C\C(C)=S  54.9 ± 0.7  -6.4 ± 0.6
CC1=C=C(C)SC(C)P1>>C/C=P/C(C)=C/C(C)=S  57.6 ± 0.6  -9.0 ± 0.6
CC1=C=C(C)SC(C)P1>>C/C=P/C(C)=C=C(C)S  59.7 ± 0.7  4.7 ± 0.6
C=C(CCOC)PCCN>>COCC/C(C)=P\CCN  57.4 ± 0.7  -3.2 ± 0.7
C=C(CCOC)PCCN>>C=CPC(=C)CCOC.N  61.9 ± 0.7  13.9 ± 0.7
C=C(CCOC)PCCN>>C=CC(=C)PCCN.CO  67.3 ± 0.7  12.2 ± 0.7
C#CSC#CF.Nc1[nH]osoc1Cl>>C=C(SC#CF)C1(Cl)OSON=C1N  23.2 ± 1.0  -56.0 ± 1.0
C#CSC#CF.Nc1[nH]osoc1Cl>>C#C[S+]=C=CF.Nc1[n-]osoc1Cl  26.1 ± 1.1  9.5 ± 2.3
CC(C)C1=CNCS1>>C=[NH+]/C=C(\[S-])C(C)C  39.7 ± 0.6  17.5 ± 0.6
CC(C)C1=CNCS1>>CC(C)C1[C]NCS1  56.8 ± 0.6  26.2 ± 0.6
CC(C)C1=CNCS1>>CC(C)C1[CH-][NH+]=CS1  61.9 ± 0.6  29.8 ± 0.6
CC(C)C1=CNCS1>>C=NCC(=S)C(C)C  69.1 ± 0.6  14.8 ± 0.6